Addition, calculated reaction energy (gas phase, electronic energies; relative to separate molecules; machine-learned potential, ±0.8 kcal/mol)

(reaction energy; kcal/mol)
- C=CCC(N)=O.NC(F)C=C=O → NC(=O)CCCC(=O)/C=C(/N)F: -33.3
- CC1(F)NC1=S.CC1=CC12CN2 → C[C@@]1(SC2=N[C@@]2(C)F)C[C@]12CN2: -50.0
- C#CCC(C)S.CC(F)(F)C#N → CC(S)C=C=C/N=C/C(C)(F)F: -9.7
- C=C(O)C(=C)Br.N#C/N=C/CCl → C=C(Br)C(=O)CC(=N)/N=C/CCl: -26.2
- CC1=C(CO)N1.CP1=NC=[NH+]C=1[O-] → CP1=[NH+][C@@H]([C@@]2(C)N=C2CO)NC=1[O-]: -47.0
- CS/C(F)=N/O.O=C(Cl)CCl → CS[C@@](F)(N=O)[C@](O)(Cl)CCl: 7.8